Computed reactions, easiest found (gas phase, electronic energies; products apart; closed-shell steps only; machine-learned potential)

Start: O=C1N[C@@]12O[C@H]2Cl

| product | reaction energy (kcal/mol) | barrier (kcal/mol) |
|---|---|---|
| N=C1C(=O)OC1Cl | -47.1 ± 0.5 | 21.8 ± 0.5 |
| N=C1O[C@]12O[C@H]2Cl | 3.5 ± 0.5 | 24.1 ± 0.5 |
| O=C1NC(Cl)C1=O | -54.0 ± 0.5 | 25.1 ± 0.5 |
| N=C=O.O=C=CCl | -40.1 ± 0.5 | 33.6 ± 2.1 |

Start: C[C@@]1(O)B[C@]2(CO2)[SiH2]1

| product | reaction energy (kcal/mol) | barrier (kcal/mol) |
|---|---|---|
| BC1([SiH2]C(=C)O)CO1 | -5.2 ± 0.6 | 16.8 ± 0.6 |

Start: CN(S)OCCC=N

| product | reaction energy (kcal/mol) | barrier (kcal/mol) |
|---|---|---|
| CN=S.N=CCCO | -6.2 ± 2.1 | 39.4 ± 0.6 |
| N=CCCONCS | -7.4 ± 0.6 | 82.6 ± 0.6 |

Start: CC(=O)CC(=[OH+])c1ccc(Cl)cc1

| product | reaction energy (kcal/mol) | barrier (kcal/mol) |
|---|---|---|
| CC(C)=[O+]C(=O)c1ccc(Cl)cc1 | 11.6 ± 0.9 | 79.1 ± 0.9 |

Start: S=C=C=C1C=CC1

| product | reaction energy (kcal/mol) | barrier (kcal/mol) |
|---|---|---|
| C=CC=C=C=C=S | -3.6 ± 0.5 | 30.4 ± 0.5 |
| S=C=CC1=CC=C1 | 24.5 ± 0.5 | 86.0 ± 0.5 |

Start: C[C@@H]1CCC(=O)[C@@]1(N)Cl

| product | reaction energy (kcal/mol) | barrier (kcal/mol) |
|---|---|---|
| CC1CCC(=O)C1=N.Cl | 17.0 ± 0.6 | 28.6 ± 0.6 |
| C[C@@H]1CC[C@@](O)(Cl)C1=N | 6.9 ± 0.6 | 30.9 ± 0.6 |
| C=CCC/C(O)=C(/N)Cl | 30.7 ± 0.6 | 69.8 ± 0.6 |
| C[C@@H]1C[C@@H](Cl)[C@@H](O)C1=N | 10.7 ± 0.6 | 77.4 ± 0.6 |
| C[C@@H]1CC=C(O)[C@@]1(N)Cl | 10.2 ± 0.6 | 81.8 ± 0.6 |

Start: O=COCCC(F)F

| product | reaction energy (kcal/mol) | barrier (kcal/mol) |
|---|---|---|
| C=CC(F)F.O=CO | 17.7 ± 0.6 | 53.6 ± 0.6 |
| F.O=COC/C=C/F | 22.9 ± 0.6 | 70.6 ± 0.6 |
| CCC(F)F.O=C=O | -20.4 ± 0.6 | 85.7 ± 0.6 |
| C=O.O=CCC(F)F | 33.7 ± 0.6 | 100.7 ± 0.6 |

Start: O=C=C(Cl)OC(=O)O

| product | reaction energy (kcal/mol) | barrier (kcal/mol) |
|---|---|---|
| O=C=O.O=CCl.[C-]#[O+] | -36.6 ± 0.6 | 30.7 ± 0.6 |

Start: C[C@@H]1[SiH2]C=NO[C@@H]1CS

| product | reaction energy (kcal/mol) | barrier (kcal/mol) |
|---|---|---|
| C=NO[C@@H]1CS[SiH2][C@H]1C | -20.7 ± 0.6 | 52.0 ± 0.6 |
| C[C@@H]1[SiH2]CN2O[C@@H]1CS2 | 2.0 ± 0.6 | 59.7 ± 2.1 |
| C[C@@H]1[SiH2]C=NO[C@]12CS2.[H][H] | 31.1 ± 0.6 | 76.3 ± 0.6 |

Start: COCCC(=[OH+])C(C)=O

| product | reaction energy (kcal/mol) | barrier (kcal/mol) |
|---|---|---|
| COCCC(=O)C(C)=[OH+] | -1.3 ± 0.4 | 4.0 ± 0.4 |
| CC(=[OH+])C1(O)CCOC1 | -14.8 ± 0.4 | 71.0 ± 0.4 |
| C=C(O)C(=[OH+])CCOC | -1.6 ± 0.4 | 72.8 ± 0.4 |

Start: COC(C)(C)OONO

| product | reaction energy (kcal/mol) | barrier (kcal/mol) |
|---|---|---|
| COC(C)(C)OO.N=O | 7.2 ± 0.6 | 51.5 ± 0.6 |

Start: BCO/C(F)=C/OC

| product | reaction energy (kcal/mol) | barrier (kcal/mol) |
|---|---|---|
| BCOC(F)/C=[O+]\[CH2-] | 40.1 ± 0.6 | 59.8 ± 0.6 |
| BCOC(=C)F.C=O | 3.1 ± 0.6 | 110.2 ± 0.6 |